Lowest calculated barriers found (electronic energies, gas phase; products apart; ±1.8 kJ/mol)

C[C@@H](O)[C@H](N)Cl
1. CC(O)C=N.Cl; energy change +75 kJ/mol; Ea = 129 kJ/mol  (loss of hydrogen chloride)
2. CC(=O)CN.Cl; energy change +43 kJ/mol; Ea = 187 kJ/mol  (loss of hydrogen chloride)
3. C=CC(N)Cl.O; energy change +75 kJ/mol; Ea = 311 kJ/mol  (loss of water)
4. C/C=C(/N)Cl.O; energy change +70 kJ/mol; Ea = 341 kJ/mol  (loss of water)